Easiest reactions found, calculated (gas phase, no zero-point energy; products apart; ±0.03 eV)

{"reactant": "CC[C@H]1OC(=S)[C@]1(C)Cl", "reactions_ev": [{"product": "CC/C=C(\\C)Cl.O=C=S", "barrier": 1.71, "reaction_energy": -0.69, "type": "retro-[2+2] cycloaddition"}, {"product": "C=C1C(=S)OC1CC.Cl", "barrier": 2.73, "reaction_energy": 0.83, "type": "loss of hydrogen chloride"}]}